Easiest reactions found, calculated (electronic energies, gas phase; products apart; closed-shell steps only; from a machine-learned potential, ±0.03 eV)

Reactant: NCc1ncccc1CO
Product: C=O.NCc1ccccn1
Reaction energy: +1.00 eV
Barrier: 4.08 eV

Reactant: NCc1ncccc1CO
Product: OC[C@@H]1C=CC=N[C@]12CN2
Reaction energy: +1.89 eV
Barrier: 4.18 eV

Reactant: NCc1ncccc1CO
Product: NCC1=C2COC2CC=N1
Reaction energy: +2.28 eV
Barrier: 4.84 eV


Reactant: COc1ccc(-c2ncccc2S(C)=O)cc1
Product: COC1=CC(c2ncccc2SC)C(=O)C=C1
Reaction energy: +0.15 eV
Barrier: 4.49 eV


Reactant: O=S(=O)(O)Oc1ccccn1
Product: O=S(=O)([O-])Oc1cccc[nH+]1
Reaction energy: -0.11 eV
Barrier: 0.13 eV

Reactant: O=S(=O)(O)Oc1ccccn1
Product: O=S(=O)=O.Oc1ccccn1
Reaction energy: +0.99 eV
Barrier: 1.80 eV

Reactant: O=S(=O)(O)Oc1ccccn1
Product: O=C1N=CC=CC1S(=O)(=O)O
Reaction energy: +0.94 eV
Barrier: 3.35 eV


Reactant: COCc1cccnc1N
Product: C=C1C=CC=NC1=N.CO
Reaction energy: +1.80 eV
Barrier: 2.09 eV

Reactant: COCc1cccnc1N
Product: COCc1ccc[nH]c1=N
Reaction energy: +0.67 eV
Barrier: 2.20 eV

Reactant: COCc1cccnc1N
Product: C=C1C=CC=NC1N.C=O
Reaction energy: +2.11 eV
Barrier: 3.11 eV


Reactant: O=C(O)c1cccnc1C(=O)OO
Product: O=C1OC(=O)c2ncccc21.OO
Reaction energy: +0.68 eV
Barrier: 2.04 eV

Reactant: O=C(O)c1cccnc1C(=O)OO
Product: O=C1OC(O)(OO)c2ncccc21
Reaction energy: +0.29 eV
Barrier: 2.26 eV

Reactant: O=C(O)c1cccnc1C(=O)OO
Product: O=C(OO)[C@@H]1N=CC=C[C@]12OC2=O
Reaction energy: +2.56 eV
Barrier: 3.67 eV


Reactant: C=C(C)c1ncccc1C(C)=O
Product: CC1=c2cccnc2=C(C)CO1
Reaction energy: +0.63 eV
Barrier: 1.38 eV

Reactant: C=C(C)c1ncccc1C(C)=O
Product: C=C1OC(C)(C)c2ncccc21
Reaction energy: -0.28 eV
Barrier: 2.49 eV